Computed reactions, easiest found (gas phase, electronic energies; products apart; machine-learned potential)

Reactant: C=C(Br)CCC1C=NO1
Product: C=C(Br)CC/C=C/N=O
Barrier: 1.58 ± 0.03 eV
Reaction energy: 0.07 ± 0.03 eV

Reactant: C=C(Br)CCC1C=NO1
Product: C#N.C=C(Br)CCC=O
Barrier: 1.65 ± 0.09 eV
Reaction energy: -1.56 ± 0.03 eV

Reactant: C=C(Br)CCC1C=NO1
Product: Br.C#CCCC1C=NO1
Barrier: 2.95 ± 0.03 eV
Reaction energy: 1.43 ± 0.03 eV

Reactant: C=C(Br)CCC1C=NO1
Product: Br.C=C=CCC1C=NO1
Barrier: 3.02 ± 0.03 eV
Reaction energy: 1.42 ± 0.03 eV

Reactant: C=C(Br)CCC1C=NO1
Product: C=C(Br)CCC1[C]NO1
Barrier: 3.31 ± 0.03 eV
Reaction energy: 1.72 ± 0.03 eV


Reactant: CC[C@](F)(Cl)[C@H](C)CF
Product: C/C=C(\F)C(C)CF.Cl
Barrier: 2.31 ± 0.03 eV
Reaction energy: 0.84 ± 0.03 eV

Reactant: CC[C@](F)(Cl)[C@H](C)CF
Product: CC/C(F)=C(\C)CF.Cl
Barrier: 2.33 ± 0.03 eV
Reaction energy: 0.87 ± 0.03 eV

Reactant: CC[C@](F)(Cl)[C@H](C)CF
Product: C/C=C(\Cl)C(C)CF.F
Barrier: 2.72 ± 0.03 eV
Reaction energy: 0.63 ± 0.03 eV

Reactant: CC[C@](F)(Cl)[C@H](C)CF
Product: C=C(C)C(F)(Cl)CC.F
Barrier: 2.78 ± 0.03 eV
Reaction energy: 0.52 ± 0.03 eV

Reactant: CC[C@](F)(Cl)[C@H](C)CF
Product: C/C=C(/Cl)C(C)CF.F
Barrier: 2.82 ± 0.03 eV
Reaction energy: 0.70 ± 0.03 eV

Reactant: CC[C@](F)(Cl)[C@H](C)CF
Product: CC/C(Cl)=C(/C)CF.F
Barrier: 2.84 ± 0.03 eV
Reaction energy: 0.70 ± 0.03 eV


Reactant: C=C(C)O/C(=C\C)C(C)(N)O
Product: C=C(C)O/C(=C\C)C(C)=O.N
Barrier: 1.64 ± 0.03 eV
Reaction energy: 0.26 ± 0.03 eV

Reactant: C=C(C)O/C(=C\C)C(C)(N)O
Product: C=C(C)O/C(=C\C)C(C)=N.O
Barrier: 2.29 ± 0.03 eV
Reaction energy: 0.45 ± 0.03 eV

Reactant: C=C(C)O/C(=C\C)C(C)(N)O
Product: C=C=C.CCC(=O)C(C)(N)O
Barrier: 2.66 ± 0.03 eV
Reaction energy: 0.80 ± 0.03 eV

Reactant: C=C(C)O/C(=C\C)C(C)(N)O
Product: C=CC.C=CC(=O)C(C)(N)O
Barrier: 3.01 ± 0.03 eV
Reaction energy: 0.32 ± 0.03 eV


Reactant: C/N=C\C1=CC1(C)C
Product: C=N/C=C1\CC1(C)C
Barrier: 1.45 ± 0.03 eV
Reaction energy: -0.61 ± 0.02 eV